Calculated reaction energies (electronic energies, gas phase; reactants and products apart; closed-shell steps only; machine-learned potential)

reaction, reaction energy (kcal/mol)
C1=C[SiH2]1.C=C(P)C=O -> C/C(P)=C\O[SiH]1C=C1 | -46.8 ± 0.6
C1=C[SiH2]1.C=C(P)C=O -> O=CC(=P)CC1C[SiH2]1 | -31.5 ± 0.6
C1=C[SiH2]1.C=C(P)C=O -> PC1=CO[C@H]2[SiH2][C@H]2C1 | -26.8 ± 0.6
C1=C[SiH2]1.C=C(P)C=O -> O/C=C(/P)C[SiH]1C=C1 | -24.4 ± 0.6
C1=C[SiH2]1.C=C(P)C=O -> CC1(C=O)C=C[SiH]=[PH2]1 | -35.0 ± 0.6
C1=C[SiH2]1.C=C(P)C=O -> O/C=C(/P)CC1=C[SiH2]1 | -19.4 ± 0.6
C=C1C=C(CC)C1C -> C=C1[C@H]2[C@H](C)[C@H]2[C@H]1C | 8.6 ± 0.3
C=C1C=C(CC)C1C -> CCC1=C(C)[C@H]2C[C@@H]12 | 17.3 ± 0.3
C=C1C=C(CC)C1C -> C=C1[C@H]2[C@@H](CC)[C@]12C | 26.7 ± 0.3
CC(N)C(F)F.N=C/C(O)=C\S -> C[C@H](N[C@](O)(C=N)CS)C(F)F | -13.6 ± 0.8
CC[C@]1(N)C[C@@]1(Cl)OCSC -> C=C(OCSC)C(N)(Cl)CC | -14.8 ± 0.8
CC[C@]1(N)C[C@@]1(Cl)OCSC -> CCC1(N)C=C1OCSC.Cl | 41.9 ± 0.8
CC[C@]1(N)C[C@@]1(Cl)OCSC -> C/C=C(/N)CC(Cl)OCSC | -14.6 ± 0.8
CC[C@]1(N)C[C@@]1(Cl)OCSC -> CC[C@]1([NH3+])[CH-][C@@]1(Cl)OCSC | 54.4 ± 0.8
C/C=C1\CCN=N1 -> CC=C1CC1.N#N | -13.2 ± 0.5
C/C=C1\CCN=N1 -> C/C=C1\CC=[NH+][N-]1 | 18.6 ± 0.5
C/C=C1\CCN=N1 -> CCC1=NN=CC1 | -6.7 ± 0.5
C/C=C1\CCN=N1 -> C=CC1=NNCC1 | -2.2 ± 0.5
CN(N)CCS.CN[SiH2]CF -> CN[SiH](CF)N(C)CCS.N | -52.4 ± 0.8